Loss of water: 6 computed examples (gas phase, electronic energies; products apart; closed-shell steps only; from a machine-learned potential)

(barrier, reaction energy; eV)
CCC(C)=C=CO → C#C/C(C)=C/C.O: 3.18 ± 0.01, 0.52 ± 0.01
C=C(C)C(=O)C(CC)N(C)O → C=NC(CC)C(=O)C(=C)C.O: 2.65 ± 0.03, -0.92 ± 0.03
C=C(N)C(O)(O)CCC → C=C(N)C(=O)CCC.O: 1.83 ± 0.03, 0.22 ± 0.03
CO[C@H](O)[C@H]1[C@H]2C[C@H]21 → CO/C=C1\[C@@H]2C[C@H]12.O: 3.18 ± 0.01, 1.15 ± 0.01
CCOC(O)S → CCOC=S.O: 1.80 ± 0.02, 0.15 ± 0.02
C[C@H](CF)[C@H]1O[C@H](O)CN1O → C[C@H](CF)C1=NC[C@@H](O)O1.O: 2.37 ± 0.03, -1.51 ± 0.03